Isomers by computed energy, eV (gas phase, no zero-point energy; best shapes found; from a machine-learned potential)

CNC(C)(CO)C(C)=O  0.00
C=C(O)C(C)(CO)NC  0.60 ± 0.03
CN1[C@@](C)(O)[C@]1(C)CO  1.03 ± 0.03

N#CCC1(CF)C=C([O-])OC1=O  0.00
N#C[C@@H](CF)[C@H]1C=C([O-])OC1=O  0.08 ± 0.04
N#CCC(=O)/C(=C\C(=O)[O-])CF  0.22 ± 0.04
N#C[C@@H]1[C@@H]([C-]=O)[C@@]1(CF)C(=O)O  2.28 ± 0.04

CC[SiH](C)P  0.00
CC(C)[SiH2]P  0.47 ± 0.02
C[SiH2]C(C)P  0.52 ± 0.02

C[C@@]1(O)C(N=O)=C(Cl)C[C@@H]1O  0.00
C[C@@]1(O)/C(=N\O)[C@@]2(Cl)C[C@@H]1O2  0.44 ± 0.03
C[C@]12O[C@](Cl)(C[C@@H]1O)/C2=N/O  0.47 ± 0.03
CC(O)/C(N=O)=C(/Cl)CC=O  0.73 ± 0.09
C=C(Cl)[C@H](N=O)[C@@](C)(O)C=O  0.74 ± 0.03
C[C@]12O[C@](Cl)(C[C@@H]1O)[C@@H]2N=O  0.86 ± 0.03

N=C1C=CCC(O)(F)C1  0.00
C=CCC(=N)CC(=O)F  0.40 ± 0.03
C[C@@]1(F)C[C@@H](CC#N)O1  0.51 ± 0.03
N=C1CC(F)=CC(O)C1  0.54 ± 0.03
C[C@@H]1C[C@](F)(CC#N)O1  0.55 ± 0.03
N=C1C[C@@H]2C[C@](F)(C1)O2  0.75 ± 0.03
NC1=C[C@@H]2C[C@](F)(C1)O2  0.95 ± 0.03
C=C(F)CC(=N)CC=O  1.13 ± 0.03
C=C(N)CC1C=C(F)O1  2.07 ± 0.03

C=C1SCC(=O)C(Br)S1  0.00
C=C1SCC(Br)(C=O)S1  0.02 ± 0.03
CS[C@@]12CC(=O)[C@]1(Br)S2  0.81 ± 0.03
C=C(SC)SC(Br)=C=O  1.05 ± 0.03
CSC(=S)COC#CBr  2.52 ± 0.03